Calculated reactions and barriers (electronic energies, gas phase; reactants and products apart; closed-shell steps only; ±0.6 kcal/mol)

CN1CC(=[O:4])[S:3][CH2:2][CH2:1]1>>CN(CC(=[S:3])[OH:4])[CH:1]=[CH2:2]
broken C1–H5, C2–S3; formed O4–H5
barrier 65.0 kcal/mol; ΔE 16.1 kcal/mol

CN1C[CH2:1][S:2][C:3](=O)C1>>CN(C[CH:1]=[S:2])C[CH:3]=O
broken C1–H4, S2–C3; formed C3–H4
barrier 73.9 kcal/mol; ΔE 29.8 kcal/mol

CN1CC(=O)[S:3][CH2:2][CH2:1]1>>CN(CC(=O)[SH:3])[CH:1]=[CH2:2]
broken C1–H4, C2–S3; formed S3–H4
barrier 80.4 kcal/mol; ΔE 13.6 kcal/mol

CC1C[NH:1]C([NH2:2])=C1N>>CC1C[NH2+:1]C([NH-:2])=C1N
broken N2–H3; formed N1–H3
barrier 59.3 kcal/mol; ΔE 37.4 kcal/mol

CC1C[NH:1]C([NH2:2])=C1N>>CC1C[N-:1]C([NH3+:2])=C1N
broken N1–H3; formed N2–H3
barrier 69.7 kcal/mol; ΔE 48.6 kcal/mol

NC1=C(N)[NH:3]C[CH:2]1[CH3:1]>>NC1=[CH:2]C[N:3]=C1N.[CH4:1]
broken C1–C2, N3–H4; formed C1–H4
barrier 73.7 kcal/mol; ΔE 0.6 kcal/mol

OC(=S)C1=C(Br)[O:1][CH2:2]1>>OC(=S)C(C(Br)=[O:1])=[CH2:2]
broken O1–C2
barrier 24.5 kcal/mol; ΔE -25.6 kcal/mol

BrC1=C(C([OH:1])=[S:2])CO1>>BrC1=C(C(=[O:1])[SH:2])CO1
broken O1–H3; formed S2–H3
barrier 29.7 kcal/mol; ΔE 0.2 kcal/mol

CP(CF)/[C:2](=[C:1](\C)N)[PH:3]N>>CP(CF)[C@H:2]1[C@:1](C)(N)[P:3]1N
broken P3–H4; formed C1–P3, C2–H4
barrier 51.8 kcal/mol; ΔE 4.3 kcal/mol

CP(CF)/C(=[C:1](\C)N)[PH:2]N>>CP(CF)/C([CH:1](C)N)=[P:2]\N
broken P2–H3; formed C1–H3
barrier 54.5 kcal/mol; ΔE 4.6 kcal/mol

C/C(N)=C(/PN)[P:1](C)[CH2:2][F:3]>>C/C(N)=C(/PN)[P:1](C)(=[CH2:2])[F:3]
broken C2–F3; formed P1–F3
barrier 59.0 kcal/mol; ΔE -13.9 kcal/mol

NP/C(=C(\N)[CH3:1])[P:2](CF)[CH3:3]>>NP/C(C(N)=[CH2:1])=[P:2]\CF.[CH4:3]
broken C1–H4, P2–C3; formed C3–H4
barrier 75.0 kcal/mol; ΔE 30.9 kcal/mol

C1O[CH:2]=C1N=[O:1].CC(N)[PH:3]C>>CC(N)[P:3](C)[O:1]N=C1CO[CH2:2]1
broken P3–H4; formed O1–P3, C2–H4
barrier 25.9 kcal/mol; ΔE -49.1 kcal/mol

C1O[CH:2]=C1N=[O:1].CPC(N)[CH3:3]>>CP[C@@H](N)[CH2:3][C@@H:2]1OC/C1=N/[OH:1]
broken C3–H4; formed O1–H4, C2–C3
barrier 36.2 kcal/mol; ΔE -40.9 kcal/mol

C/C(=[O+]/[BH2-:3]C)[O:2][C:1](=O)CCCO>>CC(O[BH:3]C)=[O:2].O=[CH:1]CCCO
broken C1–O2, B3–H4; formed C1–H4
barrier 7.4 kcal/mol; ΔE -22.4 kcal/mol

C[BH2-]/[O+]=C(/C)OC(=O)C[CH2:1][CH2:2][OH:3]>>C[BH2-]/[O+]=C(/C)OC(=O)C[CH:1]=[CH2:2].[OH2:3]
broken C1–H4, C2–O3; formed O3–H4
barrier 73.8 kcal/mol; ΔE 14.8 kcal/mol

C=C1C(=O)[C:3]1=[O:4].N[CH:1](S)C=[S:2]>>C=C1C(=O)[CH:3]1[O:4][S:2]/C=[C:1](/N)S
broken C1–H5; formed S2–O4, H5–C3
barrier 27.9 kcal/mol; ΔE -12.9 kcal/mol

NC(S)[CH:1]=S.O=C1C(=[CH2:2])C1=[O:3]>>NC(S)[C:1](=S)[O:3]C1=C([CH3:2])C1=O
broken C1–H4; formed C1–O3, H4–C2
barrier 34.4 kcal/mol; ΔE -40.0 kcal/mol

C1C[CH:2](N=[NH:1])O1.O=[C:3]=[C:4]=NO>>O=[C:3]([NH:1]/N=[C:2]1/CCO1)/[CH:4]=N/O
broken C2–H5; formed N1–C3, H5–C4
barrier 30.2 kcal/mol; ΔE -74.5 kcal/mol

C1C[CH:3]([N:2]=[NH:1])O1.O=[C:4]=C=[N:5]O>>[N:1]#[N:2].[O-][C:4](=C=[NH+:5]O)[CH:3]1CCO1
broken N1–H6, N2–C3; formed C3–C4, H6–N5
barrier 34.1 kcal/mol; ΔE -67.3 kcal/mol

CCC[Si:1]1([OH:2])CN[CH2:3]1>>CCC[Si:1](CN[CH3:3])=[O:2]
broken Si1–C3, O2–H4; formed C3–H4
barrier 58.4 kcal/mol; ΔE 16.1 kcal/mol

CC[CH2:1][Si:2]1([OH:3])CNC1>>C1NC[Si:2]1=[O:3].CC[CH3:1]
broken C1–Si2, O3–H4; formed C1–H4
barrier 66.1 kcal/mol; ΔE 38.9 kcal/mol

C[C:2](C(S)CN)([CH3:1])[F:3]>>C[C:2](C(S)CN)=[CH2:1].[FH:3]
broken C1–H4, C2–F3; formed F3–H4
barrier 57.4 kcal/mol; ΔE 17.9 kcal/mol

C[C:1](C)([F:2])[CH:3](S)CN>>C[C:1](C)=[C:3](S)CN.[FH:2]
broken C1–F2, C3–H4; formed F2–H4
barrier 58.3 kcal/mol; ΔE 15.6 kcal/mol

CC(C)(F)[CH:1](S)C[NH2:2]>>CC(C)(F)[C-:1](S)C[NH3+:2]
broken C1–H3; formed N2–H3
barrier 63.3 kcal/mol; ΔE 55.5 kcal/mol

CC(C)(F)[CH:1]([SH:2])[CH2:3]N>>CC(C)(F)[CH:1]=[S:2].N[CH3:3]
broken C1–C3, S2–H4; formed C3–H4
barrier 73.0 kcal/mol; ΔE 25.7 kcal/mol

C[C:2](F)([CH3:1])[CH:3](CN)[SH:4]>>C[C@@:2](F)([C@H:3](CN)[CH3:1])[SH:4]
broken C1–C2, C3–S4; formed C1–C3, C2–S4
barrier 93.8 kcal/mol; ΔE 3.4 kcal/mol

CC(C)(F)[CH:1](S)[CH2:2][NH2:3]>>CC(C)(F)[CH2:1]S.[CH2:2]=[NH:3]
broken C1–C2, N3–H4; formed C1–H4
barrier 105.7 kcal/mol; ΔE 22.1 kcal/mol

FC1CO[N:4]=[CH:3]1.O=C1/C(=[CH:2]\O)[NH:1]1>>O=C1C([C@@H:2](O)[C@@H:3]2[C@@H](F)CO[NH:4]2)=[N:1]1
broken N1–H5; formed C2–C3, H5–N4
barrier 14.2 kcal/mol; ΔE -25.4 kcal/mol

F[CH:3]1C=[N:4]OC1.O=C1N/[C:1]1=[CH:2]/O>>O=C1N[C:1]1([CH2:2]O)[N:4]1C=[C:3](F)CO1
broken C3–H5; formed C1–N4, C2–H5
barrier 42.0 kcal/mol; ΔE -17.2 kcal/mol

C(=C1CCOC1)=[C:2]([SH:1])[Br:3]>>C(=C1CCOC1)=[C:2]=[S:1].[BrH:3]
broken S1–H4, C2–Br3; formed Br3–H4
barrier 36.8 kcal/mol; ΔE 11.4 kcal/mol

BrC([SH:1])=[C:2]=C1CCOC1>>BrC(=[S:1])/[CH:2]=C1\CCOC1
broken S1–H3; formed C2–H3
barrier 42.5 kcal/mol; ΔE -21.3 kcal/mol

Br[C:2](=C=C1CCO[CH2:3]1)[SH:1]>>Br[C:2]#CC1=[CH:3]OCC1.[SH2:1]
broken S1–C2, C3–H4; formed S1–H4
barrier 63.3 kcal/mol; ΔE 19.5 kcal/mol